Computed reactions and their energies (gas phase, electronic energies; products apart; closed-shell steps only; from a machine-learned potential, ±0.5 kcal/mol)

product, reaction energy (kcal/mol)

**C#CC(C)(Br)CON**
Br.C#CC(=C)CON	+19

**NCC=C=CO**
NC/C=C/C=O	-25
NC/C=C\C=O	-22
C#CCO.C=N	+27
C=CC#CO.N	+20
C#CC(O)CN	+1
OC1=CCCN1	-31
NCC#CC=O.[H][H]	+27
C1=CCNC=1.O	+32